Easiest computed reactions found for CN(C)/C=C/C(=O)O, by partner (gas phase, no zero-point energy; reactants and products apart; closed-shell steps only; ±0.8 kcal/mol)

barrier and reaction energy in kcal/mol
dimethylborane → CB(C)C(CN(C)C)C(=O)O   1.0   -22.1
formic acid → CN(C)C(CC(=O)O)OC=O   16.0   -8.5
hydrogen fluoride → CN(C)C(F)CC(=O)O   27.6   -8.5
methyl vinyl ether → CO[C@@H]1C[C@@H](N(C)C)C=C(O)O1   32.0   -3.5
hydrogen cyanide → CN(C)C1C=C(O)OC=N1   33.6   +9.0
isoprene → C=C(C)C(C)OC(=O)/C=C/N(C)C   38.3   -13.1
imidazole → CN(C)/C=C/C(=O)OC1CN=CN1   39.2   +3.7
hydrazine → CN(C)C(CC(=O)O)NN   39.3   -11.2
phosphine → CN(C)C(P)CC(=O)O   39.8   -10.3
silane → CN(C)/C=C/C(O)O[SiH3]   40.6   -16.9
aniline → CN(C)[C@@H](CC(=O)O)[C@H]1C=CC=CC1=N   41.8   +17.3
methanethiol → CSC(=O)/C=C/N(C)C.O   47.4   +1.3
N,N-dimethylvinylamine → CN(C)/C=C/C(=O)OCCN(C)C   50.1   -8.2
ethanol → CCOC([O-])(O)CC=[N+](C)C   60.3   +30.6